Isomers, calculated energies in kcal/mol (gas phase, no zero-point energy; best shapes found; machine-learned potential, ±0.6 kcal/mol)

isomer,energy
C=C1OCC(=N)O1,0.0
C=C1OC=C(N)O1,12.6
C[C@]12OC(=N)[C@H]1O2,30.2
C=C1O[C]C(N)O1,52.2

isomer,energy
COC(=C=O)C(=N)CCP,0.0
COC(=C=O)/C(N)=C/CP,3.0
COC(=C=O)/C(N)=C\CP,6.0